Easiest computed reactions found for COCB(O)O, by partner (electronic energies, gas phase; reactants and products apart; closed-shell steps only; ±0.6 kcal/mol)

- hydrogen bromide → COC[B-](O)([OH2+])Br (barrier 19.0 kcal/mol, reaction energy +9.5 kcal/mol)
- phosphaethene → COCB(O)OPC (barrier 35.6 kcal/mol, reaction energy -29.5 kcal/mol)
- hydrogen cyanide → COCB(O)/N=C\O (barrier 48.1 kcal/mol, reaction energy +3.8 kcal/mol)
- vinyl alcohol → COCB(O)OC(C)O (barrier 49.7 kcal/mol, reaction energy -20.9 kcal/mol)
- ammonia → CO.NCB(O)O (barrier 87.7 kcal/mol, reaction energy +1.3 kcal/mol)